[R]COC(=O)OC with hydrogen cyanide (addition): computed barriers for 5 substituents R (gas phase, no zero-point energy; relative to separate molecules; closed-shell steps only; lowest routes found; ±0.6 kcal/mol)

R = chloro: C#N.COC(=O)OCCl → N=CCOC(=O)OCCl

R,barrier / kcal/mol,reaction energy / kcal/mol
H,78.2,-8.2
fluoro,78.9,-7.4
trifluoromethoxy,80.6,-7.4
chloro,80.8,-6.0
amino,83.2,-6.4